Calculated reactions and barriers (gas phase, no zero-point energy; products apart; closed-shell steps only)

C[CH:1]1C(S)=C([SiH3])[CH2:2]1>>C/[CH:1]=C(\S)C([SiH3])=[CH2:2]
broken C1-C2
ΔE -4.0 ± 0.5 kcal/mol; barrier 34.3 ± 0.5 kcal/mol

CC1C[C:1]([SiH3])=C1[SH:2]>>C[C@@H]1C[C@H:1]([SiH3])C1=[S:2]
broken S2-H3; formed C1-H3
ΔE -4.3 ± 0.5 kcal/mol; barrier 49.8 ± 0.5 kcal/mol

C[CH:1]1CC([SiH3])=[C:2]1[SH:3]>>C[CH2:1]CC([SiH3])=[C:2]=[S:3]
broken C1-C2, S3-H4; formed C1-H4
ΔE -7.2 ± 0.5 kcal/mol; barrier 64.8 ± 0.5 kcal/mol

[SiH3]C1=[C:3](S)[CH:2]([CH3:1])C1>>[SiH3]/C(C[CH:2]=[CH2:1])=[CH:3]\S
broken C1-H4, C2-C3; formed C3-H4
ΔE 1.1 ± 0.5 kcal/mol; barrier 72.1 ± 2.1 kcal/mol

CC[C@@]1([SiH3])O[C@@H:2]([BH:1]C)[CH2:3]1>>CCC1([SiH3])O[CH2:2][B:1](C)[CH2:3]1
broken B1-H4, C2-C3; formed B1-C3, C2-H4
ΔE -26.0 ± 0.6 kcal/mol; barrier 23.6 ± 0.6 kcal/mol

CB[C@H]1C[C@:1](CC)([SiH3:2])[O:3]1>>CBC(C[C:1](CC)=[SiH2:2])[OH:3]
broken C1-O3, Si2-H4; formed O3-H4
ΔE 9.7 ± 0.6 kcal/mol; barrier 56.5 ± 0.6 kcal/mol

CB[C@H]1C[C@@:1]([SiH3])([CH2:2]C)[O:3]1>>CBC(C/[C:1]([SiH3])=[CH:2]\C)[OH:3]
broken C1-O3, C2-H4; formed O3-H4
ΔE -8.7 ± 0.6 kcal/mol; barrier 61.2 ± 0.6 kcal/mol

O=C1CC[SiH2:1][C:2]1=[O:3]>>O=C1CC[Si@H:1]2[C@@H:2]1[O:3]2
broken Si1-H4; formed Si1-O3, C2-H4
ΔE -11.8 ± 0.5 kcal/mol; barrier 63.7 ± 2.1 kcal/mol

O=C1[SiH2]C[CH2:2]C1=[O:1]>>O=C1[SiH2]C[CH:2]=C1[OH:1]
broken C2-H3; formed O1-H3
ΔE -7.8 ± 0.5 kcal/mol; barrier 68.5 ± 0.5 kcal/mol

O=C1[SiH2][CH2:3][CH2:2][C:1]1=O>>O=C([SiH2][CH:3]=[CH2:2])[CH:1]=O
broken C1-C2, C3-H4; formed C1-H4
ΔE 16.5 ± 0.5 kcal/mol; barrier 69.2 ± 0.5 kcal/mol

O=C1CC[SiH2:1]C1=[O:2]>>O=C1CC[SiH:1]=C1[OH:2]
broken Si1-H3; formed O2-H3
ΔE 5.8 ± 0.5 kcal/mol; barrier 71.1 ± 0.5 kcal/mol

C=CC(CC[NH2:3])(OCS)[CH:1]=[O:2]>>C=C[C@@]1(OCS)CC[NH:3][C@@H:1]1[OH:2]
broken N3-H4; formed C1-N3, O2-H4
ΔE -7.7 ± 0.8 kcal/mol; barrier 32.4 ± 0.8 kcal/mol

C=CC(C=O)(CCN)[O:1][CH2:2][SH:3]>>C=CC(C=O)(CCN)[OH:1].[CH2:2]=[S:3]
broken O1-C2, S3-H4; formed O1-H4
ΔE 14.8 ± 0.8 kcal/mol; barrier 42.1 ± 0.8 kcal/mol

C=CC(C=O)(OCS)[CH2:1][CH2:2][NH2:3]>>C=CC(C=O)(OCS)[CH:1]=[CH2:2].[NH3:3]
broken C1-H4, C2-N3; formed N3-H4
ΔE 18.6 ± 0.8 kcal/mol; barrier 72.5 ± 0.8 kcal/mol

C=C[C:1](CCN)([CH:2]=O)[O:3]CS>>C=C[C:1](CCN)=[C:2]=O.SC[OH:3]
broken C1-O3, C2-H4; formed O3-H4
ΔE 11.1 ± 0.8 kcal/mol; barrier 80.3 ± 0.8 kcal/mol

O=C(O)CNC[CH:2]([NH2:1])[OH:3]>>O=C(O)CNC[CH:2]=[O:3].[NH3:1]
broken N1-C2, O3-H4; formed N1-H4
ΔE 13.7 ± 0.6 kcal/mol; barrier 42.0 ± 0.6 kcal/mol

O=C(O)CNC[CH:2]([NH2:1])[OH:3]>>O=C(O)CNC[CH:2]=[NH:1].[OH2:3]
broken N1-H4, C2-O3; formed O3-H4
ΔE 16.0 ± 0.6 kcal/mol; barrier 61.0 ± 0.6 kcal/mol

NC(O)[CH2:1][NH:2][CH2:3]C(O)=[O:4]>>NC(O)[CH:1]=[NH:2].OC(=[CH2:3])[OH:4]
broken C1-H5, N2-C3; formed O4-H5
ΔE 40.5 ± 0.6 kcal/mol; barrier 75.1 ± 0.6 kcal/mol

NC(O)CN[CH2:1][C:2](=O)[OH:3]>>NC(O)CN[CH3:1].O=[C:2]=[O:3]
broken C1-C2, O3-H4; formed C1-H4
ΔE -4.8 ± 0.6 kcal/mol; barrier 75.9 ± 0.6 kcal/mol

NC(O)CN[CH2:1]C(O)=[O:2]>>NC(O)CN[CH:1]=C(O)[OH:2]
broken C1-H3; formed O2-H3
ΔE 26.2 ± 0.6 kcal/mol; barrier 77.3 ± 0.6 kcal/mol

Cl[CH:3]([O:2]C#[CH:1])[CH3:4]>>C(=[CH2:1])=[O:2].Cl[CH:3]=[CH2:4]
broken O2-C3, C4-H5; formed C1-H5
ΔE -13.5 ± 0.4 kcal/mol; barrier 35.7 ± 0.4 kcal/mol

C#CO[CH:1]([CH3:2])[Cl:3]>>C#CO[CH:1]=[CH2:2].[ClH:3]
broken C1-Cl3, C2-H4; formed Cl3-H4
ΔE 20.5 ± 0.4 kcal/mol; barrier 54.9 ± 0.4 kcal/mol

C#[C:1][O:2][CH:3](C)[Cl:4]>>C#[C:1][Cl:4].C[CH:3]=[O:2]
broken C1-O2, C3-Cl4; formed C1-Cl4
ΔE 7.9 ± 0.4 kcal/mol; barrier 61.5 ± 0.4 kcal/mol